Isomers, calculated energies in kcal/mol (gas phase, no zero-point energy; best shapes found)

isomer,energy
CCC(=C=C(Br)CC#N)OC,0
C=[O+][C-](/C=C(\Br)CC#N)CC,29 ± 2
CCC1(OC)N=C2CC(Br)=C21,62 ± 1

---

isomer,energy
C/C(Cl)=C(\S)N=O,0
O=NC(=S)CCCl,6 ± 2
CC(Cl)C(=S)N=O,6 ± 2
C/C=C(/N=O)SCl,9 ± 2
C/C(Cl)=C1\SN1O,17 ± 2